Isomers, calculated energies in kcal/mol (electronic energies, gas phase; best shapes found)

isomer,energy
C=CCC([O-])C(=O)OC,0.0
C=CC/C(O)=C(\[O-])OC,5.3 ± 0.4
C=C[CH-]C(O)C(=O)OC,8.3 ± 0.4
COC(=O)C1C[CH-]CO1,23.6 ± 0.4
C=[C-]CC(O)C(=O)OC,23.9 ± 0.4

isomer,energy
C/C=C/C(Cl)CC,0.0
CC/C=C(/Cl)CC,1.1 ± 0.5
CCC(Cl)C1CC1,7.0 ± 0.5

isomer,energy
ClCCCOc1ccccc1,0.0
ClC[C@@H]1COC2=CCC=C[C@H]21,17.8 ± 0.8
ClCCCOC1=CC=C=CC1,75.8 ± 0.8

isomer,energy
N/N=C(/O)C=O,0.0
N=NC(=O)CO,9.8 ± 0.4
N=N/C(O)=C\O,10.3 ± 0.4

isomer,energy
Cc1cc(O)[nH]n1,0.0
CC1=NN=C(O)C1,11.0 ± 0.5
CC1=NN=CC1O,28.0 ± 0.5
CC1=CC(O)N=N1,29.7 ± 0.5
CC(/C=C\O)=[N+]=[N-],41.2 ± 0.5

isomer,energy
Cl[C@@H]1CC[C@H]2CCON1O2,0.0
O=NOC(Cl)CCC1CC1,3.6 ± 0.7
O=[N+]([O-])C(Cl)CCC1CC1,6.9 ± 0.7
ON1O[C@@H](C2CC2)C[C@@H]1Cl,11.1 ± 0.7
[O-]/[N+](O)=C(\Cl)CCC1CC1,19.9 ± 0.7

isomer,energy
O=C1CC(Cl)N(C(=O)F)O1,0.0
O=C(F)N1OC(O)=CC1Cl,20.8 ± 0.7
O=C=CC(Cl)N(O)C(=O)F,27.2 ± 0.7

isomer,energy
C=C(CC(OC)C(=O)[O-])OC,0.0
C=C([O-])CC(OC)C(=O)OC,10.8 ± 0.5
C=C(CC([O-])C(=O)OC)OC,23.1 ± 0.5
C=C(C/C(O)=C(\[O-])OC)OC,31.0 ± 0.5
C=C([CH-]C(O)C(=O)OC)OC,32.9 ± 0.5
COC(=O)C1C[C-](OC)CO1,48.2 ± 0.5

isomer,energy
CCC(C)[Si](C)(C)Cl,0.0
CC(Cl)C[Si](C)(C)C,26.9 ± 0.6
CCC(Cl)[Si](C)(C)C,28.7 ± 0.6

isomer,energy
N#C/C(O)=C1/C(N)COP1N,0.0
N#CC(=O)[C@@H]1[C@H](N)COP1N,1.3 ± 0.8
N#C/C(O)=C/C(N)COP=N,16.7 ± 0.8
N#C/C(O)=C/P(N)OCC=N,18.3 ± 0.8
N#C/C(O)=C\P(N)OCC=N,25.3 ± 0.8
N#C/C(O)=C(/C=N)P(N)CO,26.5 ± 0.8